Loss of hydrogen cyanide, calculated (electronic energies, gas phase; products apart; closed-shell steps only; machine-learned potential, ±3 kJ/mol)

(barrier, reaction energy; kJ/mol)
- C=NSC(C(=C)O)=C1CC1 → C#N.C=C(O)C(=S)C1CC1: 122, -63
- C=CCOC/C=C/CC#N → C#N.C=C/C=C/OCC=C: 358, 96
- CCC(=C=NC=N)C=O → C#N.CCC(C#N)C=O: 117, -45
- CC/C(=N\O)OC=N → C#N.CCC(=O)NO: 110, -8
- C=NN(C)C(O)=C(S)S → C#N.C/N=C(/O)C(S)S: 157, -76
- C=NN(C)C(O)=C(S)S → C#N.C/N=C(\O)C(S)S: 141, -73
- C=C=CC([SiH3])(CCN)N=C → C#N.C=C/C=C(/[SiH3])CCN: 162, -72
- CC/N=C/CC#N → C#N.C=C/N=C/C: 362, 107
- C=NC(C=C=CC)CN → C#N.C/C=C/C=C\CN: 180, -45
- C=N[Si@@](N)(S)[C@@H](N)CC → C#N.CC[C@H](N)[Si@H](N)S: 287, 107